Calculated reactions (gas phase, electronic energies; relative to separate molecules; products in contact)

C#C/[C:1](F)=[CH:2]\N.C=C(N)[CH:3]=C=[NH:4]>>C#C[C@H:1](F)[C@H:2](N)[C@@H:3](C#[N:4])C(=C)N
broken N4-H5; formed C1-H5, C2-C3
energy change -173 ± 4 kJ/mol, barrier 79 ± 4 kJ/mol

C#C/[C:1](F)=[CH:2]\N.N=[C:4]=CC(N)=[CH2:3]>>C#C[C@@:1]1(F)[C@@H:2](N)[CH2:3]C(N)=C[C:4]1=N
formed C1-C4, C2-C3
energy change -224 ± 4 kJ/mol, barrier 103 ± 4 kJ/mol

C=C(N)C=[C:2]=N.N/C=C(/F)C#[CH:1]>>C=C(N)/C=[C:2](/[NH-])[CH:1]=C=C(F)C=[NH2+]
formed C1-C2
energy change 29 ± 9 kJ/mol, barrier 126 ± 9 kJ/mol

C#C/C(F)=[CH:1]\N.C=C(N)C=[C:2]=N>>C#CC(F)=[C:1]=[NH2+].C=C(N)/C=[CH:2]/[NH-]
broken C1-H3; formed H3-C2
energy change 223 ± 9 kJ/mol, barrier 260 ± 9 kJ/mol